Isomers by computed energy, kcal/mol (gas phase, no zero-point energy; best shapes found; machine-learned potential)

isomer,energy
C#C/C=C(\CC=C)OC,0.0
COC1=CC#CCCC1,1.7 ± 0.4
C#C/C=C(/CC=C)OC,2.7 ± 0.4
CO[C@@]12C=C=CC[C@@H]1C2,16.7 ± 0.4

---

isomer,energy
NC1SCCOC1=O,0.0
C=CSC(N)C(=O)O,3.4 ± 0.6
N=CC(=O)OCCS,9.2 ± 0.6
C=COC(=O)C(N)S,12.1 ± 0.6
NC(C=O)SCC=O,17.1 ± 0.6

---

isomer,energy
CC(=O)[C@@H](Br)C[C@@H]1CO1,0.0
O=CC[C@@H](Br)C[C@@H]1CO1,7.7 ± 0.6
OC/C=C(/Br)CC1CO1,19.4 ± 0.6
OC/C=C\[C@H](Br)[C@@H]1CO1,20.2 ± 0.6
Br[C@@H](C[C@@H]1CO1)[C@@H]1CO1,28.5 ± 0.6
[O-][C@H]1C[O+]2C[C@H]2C[C@@H]1Br,67.3 ± 0.6

---

isomer,energy
C=C(C)C(Br)CS(C)(=O)=O,0.0
C=S1(=O)CC(Br)C(C)(C)O1,34.0 ± 0.7
C=S1(=O)CC(Br)C(C)CO1,35.5 ± 0.7
C=C(C)C(Br)CS(=C)(=O)O,46.1 ± 0.7
C=S(C)(=O)OC/C(C)=C/Br,55.4 ± 0.7
C=S(C)(=O)OC1(C)CC1Br,63.2 ± 0.7

---

isomer,energy
O=NOC(Cl)CBr,0.0
O=NOCC(Cl)Br,4.0 ± 0.5
O=[N+]([O-])CC(Cl)Br,4.0 ± 0.5
[O-]/[N+](O)=C\C(Cl)Br,16.4 ± 0.5

---

isomer,energy
NC1=C(Br)COC1Cl,0.0
C=C(Br)C(N)(Cl)C=O,8.0 ± 0.6
N=C=C(Br)COCCl,30.9 ± 0.6
N[C@@]1(Cl)[C@@H]2OC[C@@]21Br,40.4 ± 0.6